Isomers by computed energy, eV (electronic energies, gas phase; best shapes found)

| isomer | energy |
|---|---|
| C/C=N/C(C)C(C)=O | 0.00 |
| C/C=N/C=C(\C)OC | 0.81 ± 0.02 |
| CC/N=C/C1(C)CO1 | 1.13 ± 0.02 |
| C=C(/C=N\CC)OC | 1.21 ± 0.02 |
| CO[C@]1(C)C=N[C@H]1C | 1.39 ± 0.02 |

| isomer | energy |
|---|---|
| N#CCC(=O)C(=O)[SiH3] | 0.00 |
| O=NC1=C([SiH3])C(=O)C1 | 2.70 ± 0.09 |
| C=C=NOC([SiH3])=C=O | 3.37 ± 0.03 |
| O=C1CC2=C([SiH3])ON12 | 3.89 ± 0.03 |
| O=C1CC2=NOC12[SiH3] | 4.02 ± 0.03 |

| isomer | energy |
|---|---|
| C[C@H]1NC[C@]2(CCO2)[C@@H]1C | 0.00 |
| C/C=N\CC1(CC)CCO1 | 0.52 ± 0.03 |
| C[C]NCC1(CC)CCO1 | 1.91 ± 0.03 |
| C/C=N\CC1(CC)[CH-]C[OH+]1 | 4.32 ± 0.03 |

| isomer | energy |
|---|---|
| CC1=CC[SiH2]SC=C1 | 0.00 |
| C[C@]12C=C[SiH2]S[C@H]1C2 | 0.41 ± 0.02 |
| CC1=CC=[SiH]SCC1 | 0.75 ± 0.02 |
| CC1(/C=C\[SiH]=S)CC1 | 0.80 ± 0.02 |
| CC1(/C=C\[SiH2]S)C=C1 | 2.32 ± 0.02 |
| C/C(=C\C=[SiH2])CC=S | 2.53 ± 0.02 |

| isomer | energy |
|---|---|
| C=C(Br)C1=NC=COC1=C | 0.00 |
| C=C=C1N=CC(Br)OC1=C | 0.70 ± 0.03 |
| C=C=C(/N=C\C=O)C(=C)Br | 1.13 ± 0.03 |
| C=C1OC2C=NC1=C(Br)C2 | 1.92 ± 0.03 |
| C=C(Br)[C@]12C[C@]13O[C@@H]3C=N2 | 2.50 ± 0.03 |
| C=C(Br)C1=C2CC(C=N1)O2 | 2.70 ± 0.03 |

| isomer | energy |
|---|---|
| C=NCCC(=O)C(C)=O | 0.00 |
| C=C1OCNCCC1=O | 0.05 ± 0.03 |
| CC12OCN1CCC2=O | 0.38 ± 0.03 |
| CC1=[N+](CO)CC=C1[O-] | 0.63 ± 0.03 |
| CC12OCN1CC=C2O | 0.72 ± 0.03 |

| isomer | energy |
|---|---|
| CC1(F)CC(F)=CCS1 | 0.00 |
| CC1(CF)SCC=C1F | 0.31 ± 0.03 |
| C/C(CF)=C(\F)C1CS1 | 0.96 ± 0.03 |
| CC(=C\F)/C(F)=C\CS | 1.03 ± 0.03 |

| isomer | energy |
|---|---|
| C=C(Cl)C(=O)/C=C\C | 0.00 |
| C=C/C=C(\O)C(=C)Cl | 0.23 ± 0.02 |
| C=C(Cl)C(O)=C=CC | 0.95 ± 0.02 |
| C=C[C@H]1C(=O)[C@]1(C)Cl | 1.09 ± 0.02 |

| isomer | energy |
|---|---|
| C=C/N=C(\C=N/SC)C(C)=O | 0.00 |
| CS/N=C1/C(C(C)=O)=NC1C | 0.04 ± 0.03 |
| C/C=N/C(=C=NSC)C(C)=O | 0.14 ± 0.03 |

| isomer | energy |
|---|---|
| C=CCC(=O)N(C)CC | 0.00 |
| CCN(C)C1=CCCO1 | 0.56 ± 0.03 |
| CCN(C)C1C=CCO1 | 0.84 ± 0.03 |